Calculated reactions, lowest barriers found (electronic energies, gas phase; reactants and products apart; closed-shell steps only; from a machine-learned potential)

reaction, barrier, reaction energy (kcal/mol)
C=C(C)/C=C/[C@H]1C[C@H]1SC>>C=C(C)C=C=CCCSC  56.3 ± 2.1  +7.2 ± 0.7
CSC(O[SiH3])/C(C)=C\N>>CS/C=C(\C)C=N.O[SiH3]  30.8 ± 0.6  +9.7 ± 0.6
CSC(O[SiH3])/C(C)=C\N>>C/C(C=N)=C\O[SiH3].CS  35.5 ± 0.6  +18.7 ± 0.7
CSC(O[SiH3])/C(C)=C\N>>C/C(=C/O[SiH3])CN.C=S  47.6 ± 0.7  +33.9 ± 0.7
CSC(O[SiH3])/C(C)=C\N>>CSC(=O)/C(C)=C\N.[SiH4]  71.5 ± 0.6  +23.1 ± 0.6
CSC(O[SiH3])/C(C)=C\N>>CS[C@H](O[SiH3])[C@@H](C)C=N  74.0 ± 0.6  +2.6 ± 0.6
CSC(O[SiH3])/C(C)=C\N>>C/C(C=S)=C/N.CO[SiH3]  83.7 ± 0.6  +15.4 ± 0.6
O=C=C1C(=O)SC1O>>O=C=C=CO.O=C=S  36.2 ± 0.6  +5.6 ± 0.6
O=C=C1C(=O)SC1O>>O=C(O)C1=CSC1=O  47.7 ± 0.6  -11.9 ± 0.6
O=C=C1C(=O)SC1O>>O=C=C=C=O.OC=S  48.0 ± 0.6  +12.6 ± 0.6
O=C=C1C(=O)SC1O>>O=CSC(=O)C#CO  54.6 ± 0.6  +31.3 ± 0.6
O=C=C1C(=O)SC1O>>O=C=CC(=O)SC=O  60.3 ± 0.6  -5.0 ± 0.6
CC(=O)/C=C/[C@H]1C[C@@H]1c1ccco1>>C=C(/C=C\CC(C)=O)c1ccco1  63.2 ± 0.5  -5.6 ± 0.5
C=c1nnn(C)c1=C=N.FC1=COCO1>>C=C1N=NN(C)[C@]1(C#N)[C@@H]1OCO[C@H]1F  18.8 ± 1.1  -59.7 ± 1.1
O=C(F)CSS>>F.O=C1CSS1  48.5 ± 0.4  +14.7 ± 0.4
O=C(F)CSS>>OC1(F)CSS1  50.5 ± 0.4  +17.4 ± 0.4
O=C(F)CSS>>O=C(F)C=S.S  60.0 ± 0.5  +29.5 ± 0.4
O=C(F)CSS>>F.O=C=CSS  60.2 ± 0.4  +28.4 ± 0.4
O=C(F)CSS>>O/C(F)=C/SS  74.3 ± 0.4  +22.5 ± 0.4
O=C(F)CSS>>O/C(F)=C\SS  77.2 ± 0.4  +18.7 ± 0.4
O=C(F)CSS>>C=C=O.FSS  83.7 ± 0.5  +46.6 ± 0.4